Isomers, calculated energies in kJ/mol (gas phase, electronic energies; best shapes found; machine-learned potential)

O=C1CCCCC1CO  0
OCC1=C(O)CCCC1  42 ± 2
O[C@@H]1CCCC[C@]12CO2  93 ± 2
CCCCC(=C=O)CO  117 ± 2
C=CCC(O)C(=C)CO  167 ± 2

NCC(=O)C=C=N[SiH3]  0
NCc1cc([SiH3])no1  87 ± 2
N/C=C1\C=C([SiH3])NO1  209 ± 2
[SiH3]C1=NOC2(CN2)C1  213 ± 2
NCC1C=C2[SiH2]N2O1  314 ± 2

C/C=C/C/C=C(/C)SSC  0
C=C(CCC)C(=C)SSC  2 ± 3
C/C=C\C/C=C(/C)SSC  5 ± 3
C=C(SSC)C(C)/C=C/C  5 ± 3
C=C(SSC)[C@@H]1C[C@@H]1CC  33 ± 3

CC(=O)c1cc(C2CCC2)on1  0
C=C(O)c1cc(C2CCC2)on1  39 ± 4
CC(=O)/C(C=C=C1CCC1)=N/O  191 ± 4

CC1(NCO)CCOC1  0
C=CC(C)(CO)NCO  38 ± 3
CCOC/C(C)=N/CO  41 ± 3
CC1([NH2+]CO)[CH-]OCC1  305 ± 3

C=C/C(C)=C(/F)C=O  0
CC1=CCC1(F)C=O  33 ± 2
C=C=CC/C(F)=C/O  100 ± 2
C[C@@]12C=C[C@]1(F)CO2  117 ± 3
C[C@@]12C=C[C@]1(F)[C@@H]2O  177 ± 2